Computed activation energies (electronic energies, gas phase; closed-shell steps only; ±9 kJ/mol)

# CC/C(=C/OC)CCN
* C=C(CC)CCN.C=O, barrier 335 kJ/mol  (loss of formaldehyde)